Isomers by computed energy, kcal/mol (gas phase, no zero-point energy; best shapes found; from a machine-learned potential)

C=C(/C=C\CC#N)OC < COC1=CC(CC#N)C1 < C=C=NC1(OC)C=CC1
0.0, 4.8 ± 0.6, 40.2 ± 0.7

O=C(F)C1N=CCO1 < F[C@]12C=N[C@H](CO1)O2 < [C-]#[N+][C@@H]1CO[C@@H](F)O1 < OCC1N=C=C(F)O1
0.0, 16.7 ± 0.6, 20.4 ± 0.6, 73.4 ± 0.6

C=C/C=C/C(=C)C(C)C < C=C/C=C\C(=C)C(C)C < C=CC1C=C(C(C)C)C1
0.0, 3.4 ± 0.4, 12.7 ± 0.4

C=C/C=C/CC(=O)O < C=C/C=C\CC(=O)O < O=C1C[C@@H]2C[C@@H](C2)O1 < O=C(O)CC1C=CC1 < OC1=C[C@H]2CC[C@H]2O1 < O[C@H]1C[C@@H]2C=C[C@@H]2O1 < OC(O)=CC1C=CC1 < OC1(O)C[C@H]2C=C[C@H]21 < C=C(O)OC1C=CC1
0.0, 1.2 ± 0.3, 2.0 ± 0.3, 10.8 ± 0.3, 21.3 ± 0.3, 29.0 ± 0.3, 37.1 ± 0.3, 40.7 ± 0.3, 44.0 ± 0.3

CB1CC(Cl)(N=O)OC1=N < C[B-]1(CC(=O)Cl)C=N[N+]1=O < CB1C=NOC(Cl)(N=O)C1
0.0, 0.2 ± 0.7, 36.3 ± 0.7

CC(=O)C1(C)COC1=O < CC(=O)OCC(C)=C=O < C=C(O)C1(C)COC1=O
0.0, 6.2 ± 0.4, 11.2 ± 0.4